Computed reactant, transition state and product (gas phase, electronic energies; machine-learned potential, ±0.8 kcal/mol)

CC/C(F)=C(\CBr)C(C)(C)S → Br.C=C(/C(F)=C\C)C(C)(C)S (loss of hydrogen bromide)

Reactant (Å):
C 0.28 2.24 -2.36
C 1.21 1.44 -1.44
C 0.48 0.83 -0.29
F 0.27 1.74 0.69
C 0.03 -0.43 -0.13
C 0.24 -1.37 -1.26
Br 1.86 -2.47 -1.00
C -0.63 -0.89 1.18
C -1.89 -0.07 1.48
C 0.37 -0.79 2.33
S -1.25 -2.61 1.10
H -0.46 1.58 -2.82
H 0.85 2.73 -3.15
H -0.26 3.00 -1.80
H 1.74 0.67 -1.99
H 1.96 2.11 -1.01
H 0.40 -0.87 -2.21
H -0.57 -2.09 -1.34
H -2.34 -0.42 2.41
H -1.65 0.98 1.58
H -2.62 -0.18 0.67
H 1.24 -1.42 2.13
H -0.10 -1.12 3.26
H 0.71 0.24 2.45
H -0.07 -3.22 0.98

Transition state (Å), 40.7 kcal/mol above it:
C 0.40 1.58 -2.73
C 1.02 1.54 -1.34
C 0.32 1.01 -0.22
F 0.47 1.70 0.90
C -0.22 -0.29 -0.09
C 0.04 -1.14 -1.13
Br 3.01 -0.88 -1.60
C -0.83 -0.77 1.23
C -1.84 0.24 1.79
C 0.28 -1.05 2.25
S -1.83 -2.28 1.00
H -0.38 0.83 -2.86
H 1.16 1.40 -3.48
H -0.05 2.55 -2.91
H 1.90 0.72 -1.39
H 1.48 2.49 -1.07
H 0.45 -0.81 -2.07
H -0.19 -2.19 -1.05
H -2.33 -0.18 2.66
H -1.34 1.16 2.09
H -2.60 0.48 1.05
H 0.97 -1.80 1.87
H -0.15 -1.40 3.18
H 0.86 -0.14 2.45
H -0.82 -3.15 0.90

Product (Å), at 16.7 kcal/mol:
C -0.02 1.52 -2.47
C 0.65 1.71 -1.15
C 0.65 0.83 -0.14
F 1.28 1.22 1.00
C 0.03 -0.50 -0.06
C 0.28 -1.38 -1.04
Br 3.89 0.18 -2.19
C -0.86 -0.78 1.15
C -1.73 0.44 1.46
C -0.01 -1.14 2.37
S -2.05 -2.13 0.84
H -0.70 0.68 -2.46
H 0.72 1.37 -3.26
H -0.58 2.42 -2.73
H 2.72 0.65 -1.52
H 1.18 2.64 -0.97
H 0.97 -1.14 -1.83
H -0.21 -2.34 -1.07
H -2.36 0.23 2.32
H -1.11 1.30 1.69
H -2.37 0.69 0.61
H 0.59 -2.03 2.16
H -0.66 -1.34 3.22
H 0.67 -0.33 2.62
H -1.18 -3.15 0.92

Bond lengths, start to saddle to product (Å; atoms in order): C2–H15 1.09, 1.20, 2.35; C6–Br7 1.98, 3.02, 4.10; Br7–H15 3.30, 1.96, 1.42